Calculated barriers (electronic energies, gas phase; closed-shell steps only)

Reactant: C[C@H]1CC(=C=O)CO[C@H]1C
Product: C=C(C=O)CC(C)C(C)=O
Barrier: 250 ± 2 kJ/mol

Reactant: C[C@H]1CC(=C=O)CO[C@H]1C
Product: C=CC(C)CC(=C=O)CO
Barrier: 296 ± 2 kJ/mol

Reactant: C[C@H]1CC(=C=O)CO[C@H]1C
Product: CCC(C)CC(=C=O)C=O
Barrier: 381 ± 9 kJ/mol